Calculated reactions, lowest barriers found (electronic energies, gas phase; relative to separate molecules; closed-shell steps only; from a machine-learned potential)

C/C(=C\F)NO
- C/C(CF)=N\O: activation energy 50.3 ± 0.4 kcal/mol, energy change -15.6 ± 0.4 kcal/mol

---

CC(=C=N)SS.C[Si](C)(N)N=S
- CC(C=N)(N[Si](C)(C)N=S)SS: activation energy 73.7 ± 2.2 kcal/mol, energy change -22.1 ± 2.2 kcal/mol

---

CC1OC=NO1.CN=C=C=NN
- CN=C=C=NN[C@@H]1NO[C@@H](C)O1: activation energy 46.5 ± 0.9 kcal/mol, energy change -6.9 ± 0.8 kcal/mol